Isomers, calculated energies in kcal/mol (gas phase, no zero-point energy; best shapes found; ±0.8 kcal/mol)

| isomer | energy |
|---|---|
| CN(C)NC(=S)N[N+](=O)[O-] | 0 |
| CN(C)NC(=N)SON=O | 2 |
| CN(C)NC(=S)/N=[N+](\[O-])O | 14 |

| isomer | energy |
|---|---|
| C[O+]=C1C=CC(=CCSC(C)=O)C=C1 | 0 |
| COC1=CC/C(=C\C=[S+]\C(C)=O)C=C1 | 18 |
| COc1ccc(/C=C\[SH+]C(C)=O)cc1 | 25 |